Easiest reactions found, calculated (gas phase, no zero-point energy; products apart; closed-shell steps only; machine-learned potential, ±0.7 kcal/mol)

reaction, reaction energy, barrier (kcal/mol)
C=C(CN)C(=C)C/C=C\C>>C=C=C(C)CN.C=C=CC  46.9  81.8